Isomers, calculated energies in kcal/mol (gas phase, electronic energies; best shapes found; ±0.6 kcal/mol)

isomer,energy
S/N=C/C=C\Br,0.0
C=C(Br)/C=N/S,2.5
SN1C=CC1Br,21.2
SNC=C=CBr,22.1

isomer,energy
CC1CC=CC=C1N,0.0
C=C1CCCC=C1N,0.4
CC1=C(N)C=CCC1,1.5
C[C@@]12C[C@@H]1CC=C2N,11.9
CC1=CC[C@@H]2C[C@]12N,14.7

isomer,energy
CC1=NC=CC(CF)C1,0.0
C=C1CC(CF)C=CN1,2.3
C=C(C)/N=C\C=C\CF,23.1
CC1=NC(/C=C/CF)C1,26.7
CC(C)=NC=C=CCF,35.8

isomer,energy
CC/C(OC)=C(/O)C=N,0.0
COC1(C)CNC=C1O,0.7
CO[C@@]1(C)CN[C@H]2O[C@H]21,10.8
CO[C@@]1(C)CN[C@@H]2O[C@@H]21,11.5
COC(C)CNC=C=O,16.3
CO[C@@]1(C)CN[C][C@@H]1O,30.2